Isomers, calculated energies in kJ/mol (electronic energies, gas phase; best shapes found; machine-learned potential)

| isomer | energy |
|---|---|
| CC(C)OCC(=[SH+])S[NH-] | 0 |
| CC(=S)SNOC(C)C | 2 ± 3 |
| C=C(S)SNOC(C)C | 49 ± 3 |
| C=C([S-])[SH+]NOC(C)C | 181 ± 3 |

| isomer | energy |
|---|---|
| CC(C=O)CC=O | 0 |
| COC1CC=CO1 | 57 ± 1 |
| CO/C=C\CC=O | 87 ± 1 |

| isomer | energy |
|---|---|
| CP(C)C/C=C(\C=O)C(F)(F)F | 0 |
| CP(C)/C=C/C(C=O)C(F)(F)F | 8 ± 4 |
| CP(C)/C=C/C(=C/O)C(F)(F)F | 14 ± 4 |

| isomer | energy |
|---|---|
| NC(=O)C1CP1 | 0 |
| NC(=O)CC=P | 28 ± 2 |
| N=C(O)C1CP1 | 54 ± 2 |
| C=P/C=C(/N)O | 76 ± 2 |
| N[C@]1(O)[C@H]2CP21 | 136 ± 2 |
| CPC1OC1=N | 173 ± 2 |